Calculated reactions (gas phase, electronic energies; relative to separate molecules; closed-shell steps only)

Reactant: C[C@@H]1CP[C@H]1C=C=O
Product: C[C@@H]1CP2[C@H]1[C@@H]2C=O
Barrier: 41.5 ± 2.1 kcal/mol

Reactant: C[C@@H]1CP[C@H]1C=C=O
Product: CC1C=CC(=O)PC1
Barrier: 49.7 ± 0.6 kcal/mol

Reactant: C[C@@H]1CP[C@H]1C=C=O
Product: C=CCP/C=C/C=O
Barrier: 64.2 ± 0.6 kcal/mol

Reactant: C[C@@H]1CP[C@H]1C=C=O
Product: C#CO.CC1=CPC1
Barrier: 77.2 ± 0.6 kcal/mol

Reactant: OCCCF.c1c[nH]cn1
Product: FCCCOC1NC=CN1
Barrier: 42.9 ± 0.8 kcal/mol

Reactant: OCCCF.c1c[nH]cn1
Product: FCCCOC1C=NCN1
Barrier: 64.0 ± 0.7 kcal/mol

Reactant: OCCCF.c1c[nH]cn1
Product: OC[C@@H](CF)[C@H]1C=NCN1
Barrier: 70.5 ± 0.7 kcal/mol

Reactant: OCCCF.c1c[nH]cn1
Product: O[C@@H](CCF)[C@@H]1N=CCN1
Barrier: 70.7 ± 0.7 kcal/mol

Reactant: OCCCF.c1c[nH]cn1
Product: OCC[C@@H](F)[C@H]1N=CCN1
Barrier: 75.7 ± 0.7 kcal/mol

Reactant: C=CC=C.CC(=O)OC(=O)CC(F)(F)F
Product: CC(=O)OC1(CC(F)(F)F)CC=CCO1
Barrier: 27.9 ± 1.1 kcal/mol

Reactant: C=CC=C.CC(=O)OC(=O)CC(F)(F)F
Product: C=CCCOC(=C)OC(=O)CC(F)(F)F
Barrier: 48.3 ± 1.1 kcal/mol

Reactant: C=CC=C.CC(=O)OC(=O)CC(F)(F)F
Product: C/C=C\CC(C(=O)OC(C)=O)C(F)(F)F
Barrier: 51.0 ± 1.1 kcal/mol

Reactant: C=CC=C.CC(=O)OC(=O)CC(F)(F)F
Product: C=CC(COC(C)=O)C(=O)CC(F)(F)F
Barrier: 53.5 ± 1.1 kcal/mol

Reactant: CNOCNOC
Product: C=N.CONCO
Barrier: 60.6 ± 0.5 kcal/mol

Reactant: CNOCNOC
Product: CNOC=N.CO
Barrier: 61.3 ± 0.5 kcal/mol

Reactant: CC(C)[C@@H]1C[C@H](N)S1
Product: CC(C)C(S)CC=N
Barrier: 36.2 ± 0.6 kcal/mol

Reactant: CC(C)[C@@H]1C[C@H](N)S1
Product: CC(C)C(C)SC=N
Barrier: 97.2 ± 0.6 kcal/mol

Reactant: CC[C@@H]([SiH3])[C@H]1CCO1
Product: CC/C=C/CCO[SiH3]
Barrier: 30.5 ± 0.6 kcal/mol

Reactant: CC[C@@H]([SiH3])[C@H]1CCO1
Product: C=C.CCC([SiH3])C=O
Barrier: 61.2 ± 0.6 kcal/mol

Reactant: CC[C@@H]([SiH3])[C@H]1CCO1
Product: CC/C([SiH3])=C\CCO
Barrier: 61.2 ± 0.6 kcal/mol

Reactant: CC[C@@H]([SiH3])[C@H]1CCO1
Product: CCC([SiH3])/C=C/CO
Barrier: 87.0 ± 0.6 kcal/mol

Reactant: Br.FCc1ccccc1
Product: FC[C@H]1C=C[C@H](Br)C=C1
Barrier: 40.3 ± 0.7 kcal/mol

Reactant: Br.FCc1ccccc1
Product: FCC1(Br)C=CC=CC1
Barrier: 41.9 ± 0.7 kcal/mol

Reactant: Br.FCc1ccccc1
Product: FCC1=CC=CCC1Br
Barrier: 42.0 ± 0.7 kcal/mol

Reactant: Br.FCc1ccccc1
Product: FCC1=CCC(Br)C=C1
Barrier: 43.1 ± 0.8 kcal/mol

Reactant: Br.FCc1ccccc1
Product: FC[C@@H]1C=CC=C[C@H]1Br
Barrier: 43.1 ± 0.7 kcal/mol

Reactant: Br.FCc1ccccc1
Product: FCC1=CC=CC(Br)C1
Barrier: 43.2 ± 0.7 kcal/mol

Reactant: CC(=O)OC(=O)CC(C)C.S
Product: CC(=O)S.CC(C)CC(=O)O
Barrier: 24.8 ± 0.8 kcal/mol

Reactant: CC(=O)OC(=O)CC(C)C.S
Product: CC(C)CC(=O)OC(C)(O)S
Barrier: 40.3 ± 0.8 kcal/mol

Reactant: CC(=O)OC(=O)CC(C)C.S
Product: CC(=O)OC(O)(S)CC(C)C
Barrier: 40.5 ± 0.8 kcal/mol

Reactant: CC(=O)OC(=O)Cc1ccccc1.Cl
Product: CC(=O)Cl.O=C(O)Cc1ccccc1
Barrier: 29.3 ± 1.0 kcal/mol

Reactant: CC(=O)OC(=O)CF.[SiH4]
Product: CC(=O)O[SiH3].O=CCF
Barrier: 36.8 ± 0.6 kcal/mol

Reactant: CC(=O)OC(=O)CF.[SiH4]
Product: CC(=O)OC(CF)O[SiH3]
Barrier: 41.1 ± 0.6 kcal/mol

Reactant: CC(=O)OC(=O)CF.[SiH4]
Product: CC=O.O=C(CF)O[SiH3]
Barrier: 43.0 ± 0.6 kcal/mol

Reactant: C=C(C)[C@@]1(N)S[C@H]1OC
Product: C=C(C)C(=N)C(S)OC
Barrier: 51.5 ± 0.6 kcal/mol

Reactant: C=C(C)[C@@]1(N)S[C@H]1OC
Product: C=C(C)C(=N)SCOC
Barrier: 99.0 ± 0.6 kcal/mol

Reactant: C=C=C(F)C(O)(S)C(C)=S
Product: C=C=C(F)C([OH2+])([S-])C(C)=S
Barrier: 36.0 ± 0.7 kcal/mol

Reactant: C=C=C(F)C(O)(S)C(C)=S
Product: C=C=C(F)C(=S)C(C)=S.O
Barrier: 43.0 ± 0.7 kcal/mol

Reactant: C=C=C(F)C(O)(S)C(C)=S
Product: CC#CF.CC(=S)C(O)=S
Barrier: 48.8 ± 0.7 kcal/mol

Reactant: C=C=C(F)C(O)(S)C(C)=S
Product: C=C=C(F)C(=O)C(C)=S.S
Barrier: 50.6 ± 0.7 kcal/mol

Reactant: C=C=C(F)C(O)(S)C(C)=S
Product: CC#CF.CC(=S)C(=O)S
Barrier: 54.9 ± 0.8 kcal/mol